Retro-[4+2] cycloaddition, calculated (gas phase, electronic energies; closed-shell steps only)

barrier in kcal/mol
CC1OC(S)=C=C(Cl)O1 → CC=O.O=C(Cl)C#CS: 19 ± 1
O=C1OC2=C(C2)NS1 → N=C1CC1=O.O=C=S: 21 ± 1
OC1=C2CC2CON1 → C=O.N=C(O)C1=CC1: 24 ± 2
CC1OC(S)=C=C(Cl)O1 → CC=O.O=C(S)C#CCl: 27 ± 1
C=C1OCC=C=C1O → C=C=O.C=CC#CO: 34 ± 1
FC1NCOC2=C1NC2 → C=N.O=C1CN/C1=C/F: 34 ± 1
C=C1NC(O)C=C(S)O1 → C=C=N.O=C(S)/C=C\O: 41 ± 1
ON1SCON=C1F → C=S.O=N/C(F)=N\O: 51 ± 2
C#CC1=CCCCS1 → C#CC(=S)C=C.C=C: 55 ± 1
S=C1C=CNC(Cl)N1 → N=CC=C=S.N=CCl: 64 ± 1
C=CC1(C(N)=O)C=NOCC1 → C=C.C=C/C(=C/N=O)C(N)=O: 69 ± 1
C=C1SC([SiH3])=C(C=S)CC1N → C=C(C=S)C([SiH3])=S.C=C=CN: 73 ± 1